Calculated reaction energies (electronic energies, gas phase; products apart; closed-shell steps only; machine-learned potential)

Reactions of O=C1CC2ON12

| product | reaction energy (kcal/mol) |
|---|---|
| C=CON=C=O | -8.8 ± 0.4 |
| O=CN1CC1=O | -38.5 ± 0.4 |
| C=C1ON1C=O | 8.2 ± 0.4 |

Reactions of CCC(CN)C(C)(C)C=O

| product | reaction energy (kcal/mol) |
|---|---|
| CC[C@H]1CN[C@@H](O)C1(C)C | -6.5 ± 0.7 |
| C/C=C\CN.CC(C)=CO | 31.2 ± 0.7 |
| C=C(C)C(CC)CN.C=O | 30.4 ± 0.7 |
| CC(C)=C=O.CCCCN | 24.3 ± 0.7 |
| C/C=C\CN.CC(C)C=O | 24.0 ± 0.7 |
| C=N.CCCC(C)(C)C=O | 20.9 ± 0.7 |

Reactions of C=C1NCC(C)=C1CCN

| product | reaction energy (kcal/mol) |
|---|---|
| C=C1NC[C@H](C)[C@]12C[C@@H]2N | 12.8 ± 0.7 |
| C=C1NC[C@]2(C)NCC[C@@H]12 | 7.6 ± 0.7 |
| C=C(C)/C(CCN)=C1/CN1 | 40.8 ± 0.7 |
| CC1CNC2=C1CCNC2 | -4.9 ± 0.7 |
| C=C1NCC(C)=C1C.C=N | 21.1 ± 0.7 |

Reactions of C=C=COCOCO

| product | reaction energy (kcal/mol) |
|---|---|
| C=C=CO.C=O.C=O | 31.5 ± 0.4 |
| C#CC.O=COCO | -14.7 ± 0.3 |
| C=C=COCO.C=O | 14.9 ± 0.3 |
| C=C1COCOCO1 | -24.8 ± 0.4 |
| C=C1[CH-][OH+]COCO1 | 47.0 ± 0.3 |
| OC1CC=COCO1 | -36.5 ± 0.4 |